Loss of hydrogen bromide, calculated (electronic energies, gas phase; products apart; closed-shell steps only; machine-learned potential, ±3 kJ/mol)

barrier, reaction energy in kJ/mol
CC/C(OCS)=C(/C)Br → Br.C=C=C(CC)OCS: 302, 140
O=C(CO)/N=C\Br → Br.O=C1COC=N1: 129, -9
C[C@H]1O[C@@](C)(Br)[C@H]1P → Br.C=C1O[C@H](C)[C@@H]1P: 125, 94
O=CCC(=O)/N=C\Br → Br.[C-]#[N+]C(=O)CC=O: 158, 109
C[C@H](S)[C@@H](Br)C(=O)PO → Br.CC(C=S)C(=O)PO: 255, 77
O[C@]1(Br)S[C@]12CCOC2 → Br.O=C1SC12CCOC2: 128, 36